Calculated reactions and barriers (gas phase, electronic energies; products apart; closed-shell steps only)

CC1[SiH2]SC(=[O:4])[N:3]1[O:2][CH3:1]>>CC1[SiH2]SC([OH:4])=[N:3]1.[CH2:1]=[O:2]
broken C1-H5, O2-N3; formed O4-H5
barrier 2.11 ± 0.03 eV, ΔE -0.50 ± 0.03 eV

C[O:1][N:2]1C(=O)S[SiH2:3][CH:4]1C>>C[O:1][SiH2:3]SC(=O)/[N:2]=[CH:4]\C
broken O1-N2, Si3-C4; formed O1-Si3
barrier 2.53 ± 0.03 eV, ΔE -2.04 ± 0.03 eV

C[O:1][N:2]1C(=O)S[SiH2:3][CH:4]1C>>C[O:1][SiH2:3]SC(=O)/[N:2]=[CH:4]/C
broken O1-N2, Si3-C4; formed O1-Si3
barrier 2.56 ± 0.03 eV, ΔE -2.07 ± 0.03 eV

CO[N:1]1C(=[O:2])S[SiH2][CH:3]1[CH3:4]>>CO/[N:1]=C(/S[SiH2][CH:3]=[CH2:4])[OH:2]
broken N1-C3, C4-H5; formed O2-H5
barrier 2.78 ± 0.03 eV, ΔE +0.89 ± 0.03 eV

CN(/[CH:2]=C\C#[C:1]C)[CH3:3]>>CN1[CH2:2]C=C=[C:1](C)[CH2:3]1
broken C3-H4; formed C1-C3, C2-H4
barrier 3.48 ± 0.09 eV, ΔE +0.61 ± 0.02 eV